Calculated start, saddle point and product (electronic energies, gas phase; from a machine-learned potential, ±0.6 kcal/mol)

BN(O)C(O)NCCC → BN(O)C=O.CCCN

Reactant (Å):
B -0.731 -1.542 2.139
N 0.393 -1.468 1.335
O 1.060 -2.635 0.926
C 0.981 -0.282 0.755
O 2.348 -0.212 1.082
N 0.841 -0.279 -0.678
C 0.633 1.039 -1.274
C -0.692 1.721 -0.942
C -1.905 0.888 -1.331
H -1.102 -2.599 2.522
H -1.265 -0.507 2.385
H 1.921 -2.564 1.356
H 0.487 0.558 1.247
H 2.802 -0.468 0.272
H 0.121 -0.928 -0.955
H 0.711 0.915 -2.355
H 1.466 1.675 -0.971
H -0.718 2.676 -1.470
H -0.738 1.961 0.122
H -1.872 0.620 -2.389
H -2.828 1.435 -1.155
H -1.961 -0.035 -0.752

Transition state (Å), 31.6 kcal/mol above it:
B -0.981 -1.607 1.941
N 0.264 -1.511 1.352
O 1.031 -2.650 1.065
C 0.973 -0.320 0.926
O 2.318 -0.428 1.059
N 0.961 -0.231 -0.604
C 0.768 1.096 -1.208
C -0.564 1.757 -0.883
C -1.773 0.885 -1.184
H -1.409 -2.670 2.236
H -1.561 -0.577 2.093
H 1.931 -2.302 1.221
H 0.482 0.541 1.380
H 2.117 -0.476 -0.266
H 0.384 -0.950 -1.028
H 0.872 0.967 -2.286
H 1.595 1.718 -0.868
H -0.612 2.679 -1.466
H -0.578 2.059 0.164
H -1.774 0.553 -2.223
H -2.695 1.435 -1.009
H -1.797 0.004 -0.542

Product (Å), at -1.6 kcal/mol:
B -0.843 -1.565 2.159
N 0.553 -1.509 2.099
O 1.325 -2.665 2.068
C 1.303 -0.353 1.990
O 2.511 -0.391 1.926
N 0.830 -0.176 -0.920
C 0.632 1.092 -1.627
C -0.695 1.724 -1.239
C -1.891 0.853 -1.594
H -1.379 -2.617 2.204
H -1.396 -0.515 2.162
H 2.228 -2.301 2.027
H 0.697 0.552 1.989
H 1.786 -0.490 -1.027
H 0.247 -0.897 -1.324
H 0.671 0.982 -2.718
H 1.448 1.756 -1.343
H -0.780 2.689 -1.743
H -0.691 1.920 -0.166
H -1.900 0.612 -2.659
H -2.828 1.355 -1.358
H -1.877 -0.083 -1.035

Bond lengths, start to saddle to product (Å; atoms in order): C4-N6 1.44, 1.53, 2.95; O5-H14 0.96, 1.34, 3.04; N6-H14 2.19, 1.23, 1.01